Isomers by computed energy, eV (gas phase, electronic energies; best shapes found; machine-learned potential, ±0.04 eV)

C=CC(F)OC(=O)Cc1ccncc1 < O=C(Cc1ccncc1)OC/C=C/F < C=CC(F)OC(=O)/C=C1/C=CN=CC1 < C=C[C@@H](F)OC(=O)C[C@]12[C@@H]3[C@H]1C=N[C@@H]32
0.00, 0.18, 1.05, 2.71